Calculated start, saddle point and product (gas phase, no zero-point energy; ±0.03 eV)

CC1=C(C(=O)F)N(C)C1 → C=C(C)/C(=N/C)C(=O)F (ring opening)

Start (Å)
C -1.029 2.144 -0.229
C -0.244 0.890 -0.201
C 0.040 -0.081 0.694
C -0.401 -0.441 2.033
O -0.031 -1.344 2.704
F -1.356 0.410 2.476
N 1.078 -0.718 -0.047
C 0.906 -2.128 -0.367
C 0.762 0.259 -1.141
H -1.709 2.156 -1.081
H -1.609 2.256 0.683
H -0.368 3.006 -0.329
H -0.058 -2.331 -0.851
H 0.968 -2.706 0.551
H 1.708 -2.439 -1.031
H 0.326 -0.225 -2.015
H 1.616 0.871 -1.426

Saddle point (Å), 1.37 eV above the start
C -0.845 2.277 -0.053
C -0.191 0.959 -0.294
C -0.019 -0.163 0.497
C -0.909 -0.715 1.522
O -0.932 -1.804 1.990
F -1.794 0.225 1.933
N 1.134 -0.755 0.071
C 1.189 -2.213 0.002
C 0.645 0.610 -1.391
H -1.885 2.267 -0.378
H -0.828 2.550 0.999
H -0.332 3.048 -0.628
H 0.289 -2.671 -0.413
H 1.325 -2.599 1.013
H 2.054 -2.491 -0.594
H 0.437 -0.287 -1.955
H 1.264 1.343 -1.902

Product (Å), -0.38 eV from the start
C -0.666 2.095 0.314
C 0.176 1.082 -0.405
C 0.101 -0.325 0.065
C -1.125 -0.680 0.875
O -1.189 -0.986 2.013
F -2.237 -0.616 0.112
N 1.009 -1.173 -0.193
C 0.896 -2.551 0.242
C 0.974 1.389 -1.432
H -1.729 1.885 0.190
H -0.455 2.095 1.384
H -0.472 3.091 -0.075
H -0.044 -2.809 0.730
H 1.714 -2.754 0.932
H 1.039 -3.189 -0.627
H 1.554 0.622 -1.924
H 1.057 2.407 -1.782

Bond lengths, start to saddle to product (Å; atoms in order): N7–C9 1.50, 2.06, 2.85